Calculated reaction path (gas phase, no zero-point energy; ±0.5 kcal/mol)

CC[C@](C)(CCl)[C@](N)(S)Cl → CCC(C)(CCl)C(=N)S.Cl (loss of hydrogen chloride)

Start (Å)
C 2.42 -0.06 0.36
C 1.34 -0.29 -0.69
C -0.14 -0.35 -0.23
C -0.35 -1.60 0.62
C -0.94 -0.44 -1.55
Cl -2.52 -1.27 -1.46
C -0.60 0.94 0.52
N -2.01 1.06 0.52
S 0.13 2.41 -0.29
Cl 0.03 0.91 2.27
H 2.35 -0.78 1.18
H 2.38 0.94 0.78
H 3.40 -0.19 -0.11
H 1.52 -1.25 -1.18
H 1.44 0.47 -1.47
H -1.35 -1.65 1.04
H 0.37 -1.64 1.43
H -0.22 -2.48 -0.02
H -0.36 -1.02 -2.27
H -1.13 0.55 -1.96
H -2.45 0.23 0.89
H -2.31 1.85 1.07
H -0.59 3.28 0.42

Saddle point (Å), 13.2 kcal/mol above the start
C 2.34 -0.09 0.30
C 1.30 -0.21 -0.81
C -0.17 -0.33 -0.38
C -0.36 -1.50 0.58
C -0.93 -0.57 -1.71
Cl -2.69 -0.85 -1.56
C -0.71 0.95 0.23
N -1.85 0.92 0.86
S -0.02 2.43 -0.30
Cl 0.33 1.14 2.76
H 2.32 -0.97 0.95
H 2.16 0.77 0.94
H 3.33 -0.02 -0.15
H 1.51 -1.10 -1.40
H 1.40 0.64 -1.50
H -1.41 -1.79 0.67
H 0.03 -1.25 1.56
H 0.17 -2.37 0.18
H -0.52 -1.46 -2.17
H -0.81 0.28 -2.38
H -2.15 0.04 1.24
H -2.13 1.73 1.40
H -0.72 3.21 0.53

Product (Å), -6.8 kcal/mol from the start
C 2.27 -0.29 0.36
C 1.37 -0.35 -0.86
C -0.14 -0.45 -0.53
C -0.44 -1.76 0.18
C -0.88 -0.40 -1.87
Cl -2.65 -0.43 -1.69
C -0.56 0.75 0.31
N -1.10 0.70 1.47
S -0.22 2.32 -0.42
Cl -1.67 3.24 2.98
H 2.21 -1.19 0.96
H 2.02 0.56 0.99
H 3.31 -0.17 0.05
H 1.62 -1.22 -1.47
H 1.54 0.53 -1.48
H -1.51 -1.88 0.35
H 0.07 -1.83 1.13
H -0.11 -2.59 -0.44
H -0.61 -1.28 -2.47
H -0.64 0.50 -2.43
H -1.25 -0.26 1.77
H -1.47 2.06 2.39
H -0.75 3.04 0.58

Changing bonds at start, saddle and product (Å; atoms numbered as listed): C7–Cl10 1.86, 2.75, 3.81; N8–H22 1.01, 1.01, 1.69; Cl10–H22 2.79, 2.87, 1.34


CC[C@@H]1O[C@@]1(C)CO → CCC(=O)C(C)CO

Start (Å)
C 1.94 0.64 -1.91
C 0.52 0.20 -1.58
C 0.18 0.50 -0.15
O 0.81 -0.34 0.85
C -0.62 -0.35 0.73
C -1.24 -1.64 0.28
C -1.31 0.27 1.92
O -0.61 1.39 2.43
H 2.65 0.14 -1.26
H 2.19 0.40 -2.94
H 2.06 1.71 -1.77
H -0.20 0.72 -2.21
H 0.41 -0.87 -1.77
H 0.22 1.55 0.12
H -0.66 -2.12 -0.51
H -1.31 -2.33 1.12
H -2.25 -1.46 -0.09
H -2.30 0.61 1.64
H -1.42 -0.50 2.70
H 0.31 1.13 2.48

Saddle point (Å), 54.6 kcal/mol above the start
C 1.99 0.57 -1.83
C 0.77 -0.17 -1.31
C 0.40 0.30 0.10
O 1.39 0.16 1.00
C -0.86 -0.20 0.65
C -1.84 -1.01 -0.11
C -1.12 0.05 2.07
O -0.28 0.94 2.70
H 2.82 0.45 -1.14
H 2.29 0.20 -2.81
H 1.79 1.64 -1.92
H -0.08 -0.02 -1.99
H 0.98 -1.24 -1.26
H 0.04 1.38 -0.04
H -1.33 -1.83 -0.60
H -2.65 -1.38 0.52
H -2.26 -0.39 -0.91
H -2.16 0.39 2.17
H -1.12 -0.96 2.52
H 0.61 0.76 2.26

Product (Å), -22.4 kcal/mol from the start
C 2.12 0.44 -1.86
C 0.71 0.06 -1.46
C 0.48 0.11 0.03
O 1.42 0.16 0.81
C -0.95 0.08 0.53
C -1.70 -1.14 -0.01
C -1.00 0.12 2.05
O -0.42 1.29 2.59
H 2.85 -0.20 -1.37
H 2.25 0.37 -2.94
H 2.34 1.47 -1.56
H -0.04 0.70 -1.94
H 0.48 -0.96 -1.79
H -1.43 0.99 0.15
H -1.21 -2.07 0.30
H -2.72 -1.16 0.39
H -1.77 -1.14 -1.09
H -2.04 0.10 2.37
H -0.51 -0.78 2.45
H 0.52 1.22 2.40

Changing bonds at start, saddle and product (Å; atoms numbered as listed): C3–H14 1.09, 1.15, 2.11; O4–C5 1.44, 2.31, 2.39; C5–H14 2.17, 1.94, 1.10


CCSCCCN → C=CCSCC.N (loss of ammonia)

Start (Å)
C -2.39 -0.08 2.04
C -2.24 0.01 0.53
S -0.82 0.97 -0.02
C 0.52 -0.13 0.52
C 1.87 0.37 0.03
C 1.96 0.54 -1.48
N 1.51 -0.67 -2.17
H -3.30 -0.62 2.30
H -2.45 0.92 2.48
H -1.55 -0.60 2.49
H -3.10 0.51 0.09
H -2.18 -0.98 0.09
H 0.52 -0.19 1.60
H 0.32 -1.13 0.12
H 2.11 1.31 0.51
H 2.62 -0.37 0.34
H 1.39 1.43 -1.78
H 3.00 0.72 -1.75
H 0.50 -0.69 -2.17
H 1.78 -0.62 -3.15

Saddle point (Å), 69.9 kcal/mol above the start
C -2.39 0.36 2.31
C -2.33 0.64 0.82
S -0.77 1.37 0.27
C 0.39 -0.04 0.50
C 1.71 0.20 -0.17
C 1.65 0.27 -1.67
N 2.18 -1.15 -2.03
H -3.36 -0.06 2.58
H -2.25 1.29 2.87
H -1.62 -0.34 2.61
H -3.11 1.34 0.52
H -2.49 -0.28 0.25
H 0.53 -0.20 1.57
H -0.13 -0.92 0.10
H 2.27 1.01 0.28
H 2.39 -1.22 -0.90
H 0.66 0.38 -2.12
H 2.34 0.98 -2.11
H 1.45 -1.78 -2.36
H 2.97 -1.17 -2.66

Product (Å), 13.9 kcal/mol from the start
C -2.58 1.18 2.45
C -2.61 1.03 0.94
S -1.15 1.67 0.09
C 0.03 0.33 0.46
C 1.42 0.80 0.19
C 2.19 0.30 -0.77
N 2.34 -2.61 -2.92
H -3.50 0.79 2.89
H -2.47 2.22 2.72
H -1.74 0.63 2.88
H -3.45 1.59 0.51
H -2.75 -0.01 0.64
H -0.08 0.06 1.51
H -0.21 -0.54 -0.16
H 1.78 1.60 0.81
H 2.88 -3.12 -2.23
H 1.85 -0.50 -1.42
H 3.19 0.67 -0.93
H 1.93 -3.30 -3.54
H 3.01 -2.09 -3.48

Bond lengths, start to saddle to product (Å; atoms in order): C5–H16 1.09, 1.73, 4.83; C6–N7 1.46, 1.55, 3.62; N7–H16 2.76, 1.15, 1.01